Lowest calculated barriers found (gas phase, no zero-point energy; reactants and products apart; closed-shell steps only)

{"reactant": "C[C+](C)C(C)CC#N", "reactions_kcal_mol": [{"product": "C[C+](C)C(C)C=C=N", "barrier": 89.8, "reaction_energy": 19.7, "error": 0.9}, {"product": "C[C+](C)CCCC#N", "barrier": 112.8, "reaction_energy": -0.6, "error": 0.6}]}


{"reactant": "O=C(C#CF)C12N=C1N2", "reactions_kcal_mol": [{"product": "[C-]#[N+]C(=N)C(=O)C#CF", "barrier": 0.6, "reaction_energy": -54.5, "error": 0.6}, {"product": "[O-]C1=C=C(F)[N+]2=C1N[C]2", "barrier": 28.1, "reaction_energy": 6.7, "error": 2.1, "type": "[2,6] sigmatropic shift"}, {"product": "[NH+]#CN=C=C([O-])C#CF", "barrier": 28.6, "reaction_energy": -14.4, "error": 0.8}]}


{"reactant": "CC(=O)C(O)(C=O)CO", "reactions_kcal_mol": [{"product": "C/C(O)=C(\\O)C=O.C=O", "barrier": 34.7, "reaction_energy": 25.0, "error": 0.4, "type": "loss of formaldehyde"}, {"product": "CC(=O)[C@]1(CO)O[C@@H]1O", "barrier": 55.4, "reaction_energy": 15.2, "error": 0.4}, {"product": "C=C=O.O/C=C(/O)CO", "barrier": 62.8, "reaction_energy": 39.9, "error": 0.4, "type": "loss of ketene"}, {"product": "C=C(O)C(O)(C=O)CO", "barrier": 71.4, "reaction_energy": 9.7, "error": 0.4, "type": "[1,3] hydrogen shift"}, {"product": "C=O.CC(=O)C(=O)CO", "barrier": 106.3, "reaction_energy": 22.6, "error": 0.4, "type": "loss of formaldehyde"}]}


{"reactant": "CC(=O)S[C@H]1N2C[C@@]12O", "reactions_kcal_mol": [{"product": "C=N/C(O)=C\\SC(C)=O", "barrier": 37.5, "reaction_energy": -31.1, "error": 0.6}, {"product": "CC(=O)SC1NCC1=O", "barrier": 46.2, "reaction_energy": -31.0, "error": 0.7}, {"product": "CC1(O)SC=NCC1=O", "barrier": 47.0, "reaction_energy": -43.5, "error": 0.6}, {"product": "CC(=O)SC(O)C1=NC1", "barrier": 66.1, "reaction_energy": -8.5, "error": 2.1}]}


{"reactant": "CC1=NCC1S.N[SiH]1CN1", "reactions_kcal_mol": [{"product": "C[C@]1(N2C[Si@H]2N)NC[C@@H]1S", "barrier": 45.4, "reaction_energy": -16.3, "error": 0.7, "type": "addition"}]}


{"reactant": "CC1BC(=N)N1", "reactions_kcal_mol": [{"product": "BC(C)NC#N", "barrier": 89.4, "reaction_energy": -5.2, "error": 0.5}]}